Calculated reactions, lowest barriers found (gas phase, electronic energies; reactants and products apart; closed-shell steps only; from a machine-learned potential)

reaction, barrier, reaction energy (kJ/mol)
CC1=C(N(C)C)C(Cl)=COC1>>C=C(C)/C(=C(/Cl)C=O)N(C)C,105 ± 3,-12 ± 3
CC1=C(N(C)C)C(Cl)=COC1>>CC1=COCC(Cl)=C1N(C)C,201 ± 3,-10 ± 3
CC1=C(N(C)C)C(Cl)=COC1>>CC1=CO[C@@H]2[C@@H](Cl)[C@]12N(C)C,221 ± 3,42 ± 3
CC1=C(N(C)C)C(Cl)=COC1>>C[C@@H]1C(N(C)C)=C(Cl)[C@H]2O[C@@H]12,304 ± 3,22 ± 3
C=NC(C)(CO)OC>>C/N=C(\C)CO.C=O,190 ± 2,40 ± 2
C=NC(C)(CO)OC>>C/N=C(\C)OC.C=O,193 ± 2,40 ± 2
C=NC(C)(CO)OC>>C/N=C(/C)CO.C=O,196 ± 2,66 ± 2
C=NC(C)(CO)OC>>C/N=C(/C)OC.C=O,211 ± 2,58 ± 2
C=NC(C)(CO)OC>>COC1(C)COCN1,241 ± 2,-35 ± 2
C=NC(C)(CO)OC>>C=NC(=C)CO.CO,278 ± 2,92 ± 2
C=NC(C)(CO)OC>>COC/N=C(/C)CO,282 ± 2,14 ± 2
O=C(Br)C1=C(Br)[C@@H]2N[C@@H]2S1>>N=C/C=C(/Br)C(=S)C(=O)Br,164 ± 3,17 ± 3
O=C(Br)C1=C(Br)[C@@H]2N[C@@H]2S1>>O=C(Br)/C(S)=C(\Br)C1C=N1,296 ± 3,114 ± 3
N=CC=C=CO.S=C(Br)C1CP1>>N=CC(/C=C/O)S/C(Br)=C1\CP1,123 ± 4,-87 ± 4
N=CC=C=CO.S=C(Br)C1CP1>>N=CC#C[C@@H](O)[C@@](S)(Br)[C@H]1CP1,133 ± 4,-57 ± 4
N=CC=C=CO.S=C(Br)C1CP1>>N=C[C@@H](C#CO)S[C@@H](Br)[C@@H]1CP1,141 ± 4,-23 ± 4
C/C(=N\[C@@H](Br)C=O)[C@@H](C)Cl>>Br.C=C(/N=C/C=O)C(C)Cl,175 ± 3,83 ± 3
C/C(=N\[C@@H](Br)C=O)[C@@H](C)Cl>>C=C([C@@H](C)Cl)N1[C@@H](O)[C@@H]1Br,197 ± 3,105 ± 3
C/C(=N\[C@@H](Br)C=O)[C@@H](C)Cl>>C/C(Cl)=C(/C)N1[C@@H](O)[C@@H]1Br,212 ± 3,96 ± 3
C/C(=N\[C@@H](Br)C=O)[C@@H](C)Cl>>C[C@@H](Cl)[C@@]1(C)N=C(Br)CO1,230 ± 3,-38 ± 3
C/C(=N\[C@@H](Br)C=O)[C@@H](C)Cl>>C/C(=N\C(Br)=C\O)C(C)Cl,282 ± 3,15 ± 3
C/C(=N\[C@@H](Br)C=O)[C@@H](C)Cl>>C/C(Cl)=C(/C)NC(Br)C=O,290 ± 3,-4 ± 3
CNN(C)C(F)C(=O)SC=O>>CNN(C)C(F)=C=O.OC=S,215 ± 3,207 ± 3
CNN(C)C(F)C(=O)SC=O>>CNN(C)C(F)C=O.O=C=S,224 ± 3,-11 ± 3
CNN(C)C(F)C(=O)SC=O>>C[NH2+]N(C)/C(F)=C(/[O-])SC=O,237 ± 3,151 ± 3
CNN(C)C(F)C(=O)SC=O>>C=NNC.O=CS/C(O)=C\F,266 ± 3,139 ± 3
CNN(C)C(F)C(=O)SC=O>>CNN(C)/C(F)=C(\O)SC=O,319 ± 3,77 ± 3
CNN(C)C(F)C(=O)SC=O>>C=NC(F)C(=O)SC=O.CN,327 ± 3,3 ± 3
CNN(C)C(F)C(=O)SC=O>>C=N.CNC(F)C(=O)SC=O,339 ± 3,-5 ± 3
[BH3-][O+]1CC1CF>>BOC(C)CF,173 ± 2,-268 ± 2
[BH3-][O+]1CC1CF>>BOC/C=C\F.[H][H],174 ± 2,-99 ± 2
[BH3-][O+]1CC1CF>>BOCCCF,177 ± 2,-258 ± 2
[BH3-][O+]1CC1CF>>BO.C=CCF,212 ± 2,-192 ± 2
[BH3-][O+]1CC1CF>>[BH3-][O+]1CC(F)C1,286 ± 2,-19 ± 2
[BH3-][O+]1CC1CF>>[BH3-][O+](C=C)CF,358 ± 2,-12 ± 2
CO[C@@]1(C)O[C@@]12CS2>>COC1(C)SCC1=O,66 ± 2,-122 ± 2
CO[C@@]1(C)O[C@@]12CS2>>COC1(C)OCC1=S,194 ± 9,-29 ± 2
CO[C@@]1(C)O[C@@]12CS2>>COC(C)(O)C1=CS1,285 ± 2,59 ± 2